Computed reactions, easiest found (gas phase, electronic energies; reactants and products apart; closed-shell steps only)

Reactant: CPN(C)C(C)(C)C
Product: C=P.CNC(C)(C)C
Barrier: 55.2 ± 0.6 kcal/mol
Reaction energy: 31.1 ± 0.6 kcal/mol

Reactant: CPN(C)C(C)(C)C
Product: C.C=P.CN=C(C)C
Barrier: 85.6 ± 0.6 kcal/mol
Reaction energy: 43.2 ± 0.6 kcal/mol

Reactant: CC1=C(N)[C@]12[C@@H](C)[C@@H]2[SiH3]
Product: CC1=C([C@@H](C)C=[SiH2])[C@H]1N
Barrier: 43.1 ± 0.7 kcal/mol
Reaction energy: 9.7 ± 0.6 kcal/mol

Reactant: CC1=C(N)[C@]12[C@@H](C)[C@@H]2[SiH3]
Product: CC(=C=N)[C@@H]1[C@@H](C)[C@@H]1[SiH3]
Barrier: 77.3 ± 0.7 kcal/mol
Reaction energy: -29.9 ± 0.6 kcal/mol

Reactant: CC(C)(S)C1CS1
Product: CC1(C)[SH+]CC1[S-]
Barrier: 50.2 ± 0.5 kcal/mol
Reaction energy: 48.4 ± 0.5 kcal/mol

Reactant: CC(C)(S)C1CS1
Product: CC(C)(S)/C=C/S
Barrier: 56.8 ± 2.1 kcal/mol
Reaction energy: 4.1 ± 0.5 kcal/mol

Reactant: CC(C)(S)C1CS1
Product: C=C(S)C(C)(C)S
Barrier: 62.0 ± 2.1 kcal/mol
Reaction energy: 4.8 ± 0.5 kcal/mol

Reactant: CC(C)(S)C1CS1
Product: C=C(C)C1CS1.S
Barrier: 63.1 ± 0.6 kcal/mol
Reaction energy: 22.4 ± 0.5 kcal/mol

Reactant: C=CN(CF)N1CC1P
Product: C/C=N/CF.PC1=NC1
Barrier: 41.3 ± 0.7 kcal/mol
Reaction energy: -2.5 ± 0.6 kcal/mol

Reactant: C=CN(CF)N1CC1P
Product: C=CN(CF)NCC=P
Barrier: 42.8 ± 0.6 kcal/mol
Reaction energy: -11.7 ± 0.6 kcal/mol

Reactant: C=CN(CF)N1CC1P
Product: C/C=N\CF.PC1C=N1
Barrier: 51.0 ± 0.7 kcal/mol
Reaction energy: 8.2 ± 0.6 kcal/mol

Reactant: C=CN(CF)N1CC1P
Product: FC/N=C/CC/N=C/P
Barrier: 55.8 ± 0.7 kcal/mol
Reaction energy: -38.0 ± 0.6 kcal/mol

Reactant: C=CN(CF)N1CC1P
Product: C=NC(P)C/C=N/CF
Barrier: 59.2 ± 0.8 kcal/mol
Reaction energy: -36.2 ± 0.6 kcal/mol

Reactant: C=CN(CF)N1CC1P
Product: C=C[NH+](CF)N1C[C-]1P
Barrier: 67.3 ± 0.7 kcal/mol
Reaction energy: 65.4 ± 0.6 kcal/mol

Reactant: CC(=O)SC#N.Sn1nn[nH][nH][nH]1
Product: CC(O)(SC#N)n1[nH]nnn(S)[nH]1
Barrier: 28.2 ± 0.9 kcal/mol
Reaction energy: -15.9 ± 0.9 kcal/mol

Reactant: CC(=O)SC#N.Sn1nn[nH][nH][nH]1
Product: CC(O)(SC#N)Sn1nn[nH][nH][nH]1
Barrier: 39.4 ± 0.9 kcal/mol
Reaction energy: -14.7 ± 0.9 kcal/mol

Reactant: CC(=O)SC#N.Sn1nn[nH][nH][nH]1
Product: CC(=O)SC(=N)n1[nH]nnn(S)[nH]1
Barrier: 46.9 ± 0.9 kcal/mol
Reaction energy: -21.9 ± 0.9 kcal/mol

Reactant: C=CCS/C=C\CC
Product: C=CCC(C=S)CC
Barrier: 25.1 ± 0.6 kcal/mol
Reaction energy: -0.4 ± 0.6 kcal/mol

Reactant: C=CCS/C=C\CC
Product: C=CC.CCC=C=S
Barrier: 46.5 ± 0.6 kcal/mol
Reaction energy: 22.1 ± 0.6 kcal/mol

Reactant: C=CCS/C=C\CC
Product: C=C=C.CCCC=S
Barrier: 60.4 ± 0.6 kcal/mol
Reaction energy: 33.9 ± 0.6 kcal/mol

Reactant: BCCCC(Br)=C=C
Product: C=CC1(Br)BCCC1
Barrier: 2.1 ± 0.6 kcal/mol
Reaction energy: -37.9 ± 0.6 kcal/mol

Reactant: BCCCC(Br)=C=C
Product: C=C1BCCCC1Br
Barrier: 3.5 ± 0.6 kcal/mol
Reaction energy: -47.0 ± 0.6 kcal/mol

Reactant: BCCCC(Br)=C=C
Product: BCCC=C=C=C.Br
Barrier: 54.9 ± 2.1 kcal/mol
Reaction energy: 27.5 ± 0.6 kcal/mol

Reactant: O=C(CF)Oc1ccccc1
Product: O=C1C=CC=CC1.O=C=CF
Barrier: 74.7 ± 0.8 kcal/mol
Reaction energy: 65.1 ± 0.8 kcal/mol

Reactant: O=C(CF)Oc1ccccc1
Product: O/C(=C/F)Oc1ccccc1
Barrier: 75.0 ± 0.8 kcal/mol
Reaction energy: 26.3 ± 0.8 kcal/mol

Reactant: O=C(CF)Oc1ccccc1
Product: O=C(O)CF.c1ccccc#1
Barrier: 75.3 ± 0.8 kcal/mol
Reaction energy: 74.6 ± 0.8 kcal/mol

Reactant: C=CC(F)S/C=C/S
Product: F/C=C\CC(S)C=S
Barrier: 26.3 ± 0.6 kcal/mol
Reaction energy: -2.8 ± 0.6 kcal/mol

Reactant: C=CC(F)S/C=C/S
Product: F/C=C/CC(S)C=S
Barrier: 33.0 ± 0.6 kcal/mol
Reaction energy: -1.3 ± 0.6 kcal/mol

Reactant: C=CC(F)S/C=C/S
Product: C=CC(F)SCC=S
Barrier: 56.9 ± 0.6 kcal/mol
Reaction energy: -0.1 ± 0.6 kcal/mol

Reactant: C=CC(F)S/C=C/S
Product: C=C=CF.S=CCS
Barrier: 65.0 ± 0.6 kcal/mol
Reaction energy: 38.6 ± 0.6 kcal/mol

Reactant: CNC(NC)[C@H]([SiH2]O)[C@H](C)F
Product: C/C=C(/[SiH2]O)C(NC)NC.F
Barrier: 56.0 ± 0.8 kcal/mol
Reaction energy: 11.5 ± 0.8 kcal/mol

Reactant: C/C(N)=C1/BC1
Product: C=C1[BH-]2[NH2+]C21C
Barrier: 28.3 ± 0.4 kcal/mol
Reaction energy: 2.7 ± 0.5 kcal/mol

Reactant: C/C(N)=C1/BC1
Product: BC=C=C(C)N
Barrier: 42.4 ± 0.4 kcal/mol
Reaction energy: 1.2 ± 0.4 kcal/mol

Reactant: C/C(N)=C1/BC1
Product: CC(=[NH2+])C1=C[BH2-]1
Barrier: 42.7 ± 0.4 kcal/mol
Reaction energy: 24.8 ± 0.5 kcal/mol

Reactant: C/C(N)=C1/BC1
Product: CC(=N)C1BC1
Barrier: 46.5 ± 0.4 kcal/mol
Reaction energy: -2.3 ± 0.4 kcal/mol

Reactant: C/C(N)=C1/BC1
Product: BC(=C)C(C)=N
Barrier: 49.5 ± 0.4 kcal/mol
Reaction energy: -13.6 ± 0.4 kcal/mol

Reactant: C/C(N)=C1/BC1
Product: C=C1[NH2+][BH-]=C1C
Barrier: 53.6 ± 0.4 kcal/mol
Reaction energy: -14.2 ± 0.4 kcal/mol

Reactant: C[C@H](CN)[C@](C)(N)S
Product: C[C@H](CN)[C@](C)([NH3+])[S-]
Barrier: 32.3 ± 0.6 kcal/mol
Reaction energy: 22.5 ± 0.6 kcal/mol

Reactant: C[C@H](CN)[C@](C)(N)S
Product: C/C(N)=C(/C)CN.S
Barrier: 42.0 ± 0.6 kcal/mol
Reaction energy: 17.3 ± 0.6 kcal/mol

Reactant: C[C@H](CN)[C@](C)(N)S
Product: CC(N)=S.CCCN
Barrier: 74.0 ± 0.6 kcal/mol
Reaction energy: 5.3 ± 0.6 kcal/mol

Reactant: C[C@H](CN)[C@](C)(N)S
Product: C/C(N)=C(\C)CN.S
Barrier: 74.1 ± 0.6 kcal/mol
Reaction energy: 18.2 ± 0.6 kcal/mol